Loss of ethylene, calculated (electronic energies, gas phase; products apart; closed-shell steps only)

reaction energy, barrier in kcal/mol
CC#CC(O)(CC)N=O → C=C.CC#C/C(O)=N\O: 9.7 ± 0.6, 49.2 ± 0.6
CCOC=C=NC(C)CC → C=C.CCC(C)/N=C\C=O: 2.9 ± 0.7, 49.5 ± 0.7
C=C(Cl)[C@@]1(CC)C=N[C@@H](Cl)O1 → C/C(Cl)=C1/C=NC(Cl)O1.C=C: 22.8 ± 0.8, 58.4 ± 0.8
C=C1CC(CC)C(=N)N1 → C=C.C=C1CC=C(N)N1: 39.9 ± 0.6, 63.7 ± 0.6
CCOCOP(Cl)CC → C=C.CCOCOPCl: 34.3 ± 0.6, 64.8 ± 0.6
CCN1CN=C(C)C=N1 → C=C.CC1=NCN=NC1: 30.2 ± 0.6, 68.4 ± 0.6
CCOPNC → C=C.CNPO: 16.6 ± 0.4, 68.4 ± 0.4
CCOCC(C)C=S → C=C.CC(C=S)CO: 17.8 ± 0.6, 71.8 ± 0.6
C=C[C@@H](OCC)[C@@H](C)S → C=C.C=C[C@@H](O)[C@@H](C)S: 17.8 ± 0.6, 73.5 ± 0.6
CCC(=C=O)C(C)OC → C=C.COC(C)C#CO: 58.0 ± 0.4, 73.6 ± 0.4
CCNSCCO → C=C.NSCCO: 22.4 ± 0.5, 80.2 ± 0.5
C=CC(=N)C(C)F → C=C.CC(F)C#N: 14.0 ± 0.5, 108.9 ± 2.1